Computed reactions, easiest found (electronic energies, gas phase; relative to separate molecules; ±0.7 kcal/mol)

From C=CP.O=Cc1ccco1
  O=C[C@]12C=C[C@H](C[C@@H]1P)O2   Ea = 22.9 kcal/mol, energy change -9.4 kcal/mol
  O=C[C@]12C=C[C@H](O1)[C@H](P)C2   Ea = 23.2 kcal/mol, energy change -9.8 kcal/mol
  OC(CC=P)c1ccco1   Ea = 25.1 kcal/mol, energy change -14.4 kcal/mol
  P[C@H]1C[C@H]2C=COC2=CO1   Ea = 33.5 kcal/mol, energy change -3.6 kcal/mol